Calculated start, saddle point and product (electronic energies, gas phase; machine-learned potential, ±3 kJ/mol)

C#CN1CC1(CNN)NC → C=C=NC/C(CNN)=N\C

22
reactant, positions in Å
C -3.15 -1.57 0.86
C -2.20 -0.85 1.09
N -1.11 -0.12 1.41
C -0.93 1.18 0.72
C -0.08 0.05 0.32
C 1.32 -0.05 0.87
N 2.22 0.68 0.00
N 3.57 0.47 0.44
N -0.22 -0.56 -0.95
C -1.24 -0.07 -1.87
H -3.99 -2.18 0.69
H -0.51 1.96 1.35
H -1.73 1.49 0.06
H 1.36 0.38 1.87
H 1.58 -1.12 0.96
H 2.09 0.32 -0.94
H 4.13 1.23 0.09
H 3.94 -0.40 0.06
H -0.30 -1.57 -0.84
H -1.01 0.96 -2.13
H -2.26 -0.12 -1.48
H -1.19 -0.66 -2.78

22
transition state, 88 kJ/mol above the reactant
C -2.04 -1.85 0.44
C -1.89 -0.86 1.22
N -1.30 0.13 1.75
C -1.01 1.28 0.86
C -0.06 0.41 0.10
C 1.24 0.02 0.75
N 2.32 0.45 -0.13
N 3.57 0.06 0.43
N -0.44 -0.33 -0.92
C -1.52 0.17 -1.79
H -2.82 -2.47 0.05
H -0.55 2.07 1.44
H -1.86 1.64 0.29
H 1.36 0.51 1.71
H 1.24 -1.07 0.92
H 2.17 0.01 -1.04
H 4.28 0.66 0.04
H 3.80 -0.90 0.19
H -0.87 -1.36 -0.45
H -1.24 1.14 -2.19
H -2.48 0.26 -1.27
H -1.64 -0.53 -2.61

22
product, -122 kJ/mol relative to the reactant
C -1.71 -2.42 0.46
C -1.82 -1.19 0.91
N -1.99 -0.08 1.38
C -1.10 1.05 1.08
C -0.02 0.74 0.07
C 1.35 0.51 0.65
N 2.37 0.43 -0.38
N 3.51 -0.27 0.13
N -0.19 0.59 -1.18
C -1.51 0.74 -1.77
H -2.19 -2.70 -0.46
H -0.65 1.35 2.03
H -1.72 1.88 0.76
H 1.60 1.31 1.35
H 1.29 -0.41 1.25
H 1.97 -0.01 -1.19
H 4.31 0.06 -0.38
H 3.42 -1.27 -0.04
H -1.12 -3.14 1.01
H -1.45 1.45 -2.59
H -2.29 1.05 -1.08
H -1.79 -0.22 -2.20

Changing bonds at start, saddle and product (Å; atoms numbered as listed): N3-C5 1.51, 2.09, 2.51; N9-H19 1.01, 1.21, 4.43; C1-H19 3.32, 1.54, 1.08